Retro-[2+2] cycloaddition: 12 computed examples (gas phase, no zero-point energy; closed-shell steps only; machine-learned potential)

(barrier; kJ/mol)
- O=C1NC(F)(NS)O1 → N=C=O.O=C(F)NS: 121 ± 2
- C/N=N\C(=N)C1COC1 → C=CC(=N)/N=N\C.C=O: 279 ± 9
- CB1CNO1 → C=N.CB=O: 111 ± 1
- C[C@H](N(C)C)[C@@]1(C)CCN1 → C=C.CC(=N)C(C)N(C)C: 259 ± 3
- CC1[C@H](C)C[C@H]1C → C/C=C/C.C=CC: 280 ± 8
- CN(C)[C@]1(F)OC[C@H]1C=O → C=O.CN(C)/C(F)=C/C=O: 170 ± 3
- CC[C@H]1S[C@@H](C)[C@H]1C → C/C=C\CC.CC=S: 240 ± 9
- C[C@H]1CC[C@@H](C2CCC2)C1 → C=C.C=C[C@@H]1CC[C@H](C)C1: 292 ± 9
- OC(F)OSN1COC1 → C=NSOC(O)F.C=O: 206 ± 3
- O=C1NC(F)(NS)O1 → N=C(F)NS.O=C=O: 100 ± 2
- CC[C@H]1S[C@@H](C)[C@H]1C → C/C=C\C.CCC=S: 239 ± 9
- CP(O)CN1CCC1=O → C=C.CP(O)CN=C=O: 261 ± 3